Lowest calculated barriers found (electronic energies, gas phase; ±1.8 kJ/mol)

Start: CN1NC=C1Cl
1. C/N=C(\Cl)C=N; Ea = 97 kJ/mol, energy change -189 kJ/mol  (ring opening)
2. C[N+]1=NC[C-]1Cl; Ea = 180 kJ/mol, energy change 54 kJ/mol  ([1,2] hydrogen shift)
3. CN1[C]C(Cl)N1; Ea = 243 kJ/mol, energy change 111 kJ/mol  ([1,2] shift of a group)